Computed reactions, easiest found (gas phase, no zero-point energy; reactants and products apart; machine-learned potential, ±0.03 eV)

{
  "reactant": "C/C=N\\C(=O)Br.OC1(P)C=C1S",
  "reactions_ev": [
    {
      "product": "C[C@H]1N=C(Br)O[C@H]2[C@]1(S)[C@@]2(O)P",
      "barrier": 1.13,
      "reaction_energy": -1.45,
      "type": "[4+2] cycloaddition"
    },
    {
      "product": "C[C@H](/N=C(\\O)Br)P[C@@]1(O)C=C1S",
      "barrier": 1.48,
      "reaction_energy": -0.5,
      "type": "addition"
    },
    {
      "product": "CC/N=C(/Br)OPC1(O)C=C1S",
      "barrier": 1.61,
      "reaction_energy": -0.68,
      "type": "addition"
    }
  ]
}

{
  "reactant": "CCC#C[C@H](C#CF)[C@@H](C)Br",
  "reactions_ev": [
    {
      "product": "CC=C=C1/C(=C/F)[C@@H]1[C@@H](C)Br",
      "barrier": 1.94,
      "reaction_energy": -0.35
    },
    {
      "product": "C=CBr.CCC#CC=C=CF",
      "barrier": 2.34,
      "reaction_energy": 0.56
    },
    {
      "product": "Br.C=CC(C#CF)C#CCC",
      "barrier": 2.54,
      "reaction_energy": 1.06,
      "type": "loss of hydrogen bromide"
    },
    {
      "product": "C=CBr.CCC=C=CC#CF",
      "barrier": 2.78,
      "reaction_energy": 1.18
    }
  ]
}